Calculated start, saddle point and product (gas phase, no zero-point energy; from a machine-learned potential, ±0.6 kcal/mol)

CCC(Br)=C(Cl)Cl → Br.CC=C=C(Cl)Cl (loss of hydrogen bromide)

12
reactant, positions in Å
C -0.47 1.51 -0.41
C -0.73 0.28 0.45
C 0.47 -0.61 0.53
Br 1.75 -0.13 1.82
C 0.70 -1.66 -0.27
Cl -0.42 -2.09 -1.51
Cl 2.08 -2.66 -0.20
H -1.36 2.14 -0.46
H 0.35 2.10 -0.01
H -0.21 1.21 -1.43
H -1.00 0.58 1.47
H -1.57 -0.29 0.05

12
transition state, 75.3 kcal/mol above the reactant
C 0.69 -1.42 -0.42
C 0.32 -0.37 0.62
C -0.58 0.61 0.28
Br 1.70 2.24 0.08
C -1.63 1.34 -0.02
Cl -3.12 0.47 -0.03
Cl -1.71 2.99 -0.39
H 1.59 -1.94 -0.10
H 0.89 -0.94 -1.38
H -0.11 -2.14 -0.55
H 1.23 0.47 0.62
H 0.26 -0.70 1.66

12
product, +29.1 kcal/mol relative to the reactant
C 0.82 -1.46 -0.38
C -0.02 -0.77 0.65
C -0.97 0.08 0.38
Br 2.41 2.16 -0.03
C -1.90 0.95 0.11
Cl -3.55 0.54 -0.14
Cl -1.55 2.65 -0.04
H 1.86 -1.18 -0.25
H 0.51 -1.19 -1.39
H 0.74 -2.54 -0.27
H 1.00 2.33 0.02
H 0.19 -0.99 1.70

Changing bonds at start, saddle and product (Å; atoms numbered as listed): C2-H11 1.09, 1.24, 3.33; C3-Br4 1.88, 2.81, 3.99; Br4-H11 2.86, 1.91, 1.42


C=C(O)NN(CC)CC → C/C=N/CC.CC(=N)O

23
reactant, positions in Å
C 1.05 1.38 -1.39
C 1.46 0.80 -0.26
O 2.58 1.18 0.42
N 0.89 -0.27 0.42
N -0.48 -0.58 0.39
C -0.84 -1.39 -0.77
C 0.00 -2.65 -0.87
C -1.37 0.57 0.57
C -1.06 1.33 1.84
H 0.19 1.03 -1.93
H 1.60 2.21 -1.79
H 3.08 1.77 -0.14
H 1.29 -0.39 1.34
H -0.77 -0.83 -1.71
H -1.89 -1.65 -0.64
H 1.05 -2.40 -1.07
H -0.36 -3.28 -1.68
H -0.05 -3.21 0.06
H -1.35 1.25 -0.28
H -2.38 0.15 0.63
H -1.07 0.66 2.70
H -0.08 1.80 1.79
H -1.80 2.11 2.00

23
transition state, 35.1 kcal/mol above the reactant
C 0.68 1.66 -1.41
C 1.56 0.90 -0.64
O 2.41 1.49 0.26
N 1.38 -0.39 -0.57
N -0.39 -0.65 0.52
C -0.99 -1.64 -0.37
C -0.23 -2.95 -0.34
C -1.04 0.56 0.48
C -0.87 1.41 1.72
H 0.23 1.18 -2.26
H 0.71 2.74 -1.38
H 2.50 2.42 0.04
H 1.96 -0.80 0.15
H -1.07 -1.26 -1.39
H -2.01 -1.80 -0.00
H 0.76 -2.83 -0.76
H -0.76 -3.71 -0.92
H -0.13 -3.31 0.68
H -0.51 1.21 -0.40
H -2.06 0.50 0.10
H -1.41 0.98 2.57
H 0.18 1.47 1.99
H -1.24 2.42 1.55

23
product, -32.6 kcal/mol relative to the reactant
C 0.99 1.02 -2.13
C 2.04 0.08 -1.61
O 1.88 -0.34 -0.33
N 3.02 -0.27 -2.32
N -0.73 -0.03 0.61
C -1.45 -1.22 0.17
C -0.83 -2.45 0.81
C -1.36 0.83 1.30
C -0.71 2.07 1.81
H 1.19 1.25 -3.17
H 1.01 1.94 -1.54
H 0.99 -0.10 0.02
H 3.62 -0.89 -1.79
H -1.35 -1.29 -0.91
H -2.51 -1.15 0.41
H 0.24 -2.50 0.60
H -1.30 -3.36 0.43
H -0.96 -2.43 1.89
H -0.00 0.59 -2.03
H -2.41 0.68 1.55
H -0.74 2.09 2.90
H 0.32 2.13 1.48
H -1.26 2.95 1.46

Bond lengths, start to saddle to product (Å; atoms in order): N4-N5 1.40, 2.09, 4.77; C8-H19 1.10, 1.22, 3.60; C1-H19 2.65, 1.62, 1.09